Calculated start, saddle point and product (electronic energies, gas phase; ±0.7 kcal/mol)

COC(=O)[SiH2]C#CC(C)C → CO[SiH2]C#CC(C)C.[C-]#[O+] (loss of carbon monoxide)

22
reactant, positions in Å
C 1.7 0.7 -3.7
O 1.1 -0.1 -2.7
C -0.2 -0.5 -3.0
O -0.7 -0.1 -4.0
Si -0.9 -1.6 -1.7
C -0.9 -0.8 -0.0
C -0.9 -0.3 1.1
C -0.8 0.3 2.4
C -0.1 -0.7 3.4
C -0.0 1.6 2.3
H 1.2 1.6 -3.8
H 2.7 0.8 -3.3
H 1.8 0.2 -4.6
H -0.2 -2.9 -1.7
H -2.3 -1.9 -2.1
H -1.8 0.5 2.7
H -0.7 -1.6 3.4
H 0.9 -0.9 3.1
H -0.1 -0.2 4.4
H -0.5 2.3 1.6
H 0.0 2.1 3.3
H 1.0 1.5 2.0

22
transition state, 32.0 kcal/mol above the reactant
C 1.5 -0.1 -2.6
O 0.5 -1.0 -2.9
C -1.1 -0.6 -3.2
O -1.3 0.3 -3.9
Si -0.8 -1.9 -1.8
C -0.6 -0.8 -0.3
C -0.6 -0.1 0.7
C -0.6 0.6 1.9
C 0.0 -0.2 3.1
C 0.1 2.0 1.7
H 1.1 0.9 -2.7
H 1.9 -0.2 -1.6
H 2.3 -0.2 -3.4
H -0.0 -3.1 -1.8
H -2.2 -2.4 -1.7
H -1.6 0.9 2.2
H -0.5 -1.1 3.2
H 1.1 -0.4 2.8
H 0.0 0.4 4.0
H -0.3 2.6 0.9
H 0.1 2.6 2.7
H 1.2 1.8 1.5

22
product, -15.3 kcal/mol relative to the reactant
C 1.6 -0.8 -2.8
O 0.5 -1.6 -2.8
C -1.7 0.8 -2.7
O -0.8 1.5 -2.9
Si -0.1 -2.3 -1.4
C -0.4 -1.1 -0.1
C -0.6 -0.3 0.7
C -0.8 0.8 1.7
C -0.3 0.3 3.1
C -0.1 2.1 1.3
H 1.5 0.0 -2.1
H 2.5 -1.4 -2.5
H 1.8 -0.4 -3.8
H 0.9 -3.3 -0.9
H -1.3 -3.0 -1.8
H -1.9 0.9 1.8
H -0.8 -0.6 3.4
H 0.7 0.1 3.1
H -0.5 1.1 3.9
H -0.5 2.4 0.3
H -0.3 2.8 2.0
H 0.9 1.9 1.3

Bond lengths, start to saddle to product (Å; atoms in order): O2–C3 1.35, 1.70, 3.23; C3–Si5 1.91, 1.96, 3.77; O2–Si5 2.73, 1.92, 1.63